Partners for C#CCC(=O)O: lowest calculated barriers found (electronic energies, gas phase; reactants and products apart; machine-learned potential)

barrier and reaction energy in kcal/mol
methyl vinyl ether → C#CCC(=O)OC(C)OC   21.5 ± 0.4   -19.9 ± 0.4
vinyl alcohol → C#CCC(=O)OC(C)O   23.3 ± 0.4   -19.9 ± 0.4
1-methoxybutadiene → COC1C=CCC=C1CC(=O)O   23.4 ± 0.5   -57.4 ± 0.5
N,N-dimethylvinylamine → CC(C=C=CC(=O)O)N(C)C   25.9 ± 0.8   -25.4 ± 0.8
boron trifluoride → C#CCC(=O)F.OB(F)F   26.8 ± 0.7   17.5 ± 0.7
hydrazine → C#CCC(O)(O)NN   29.9 ± 0.6   -6.7 ± 0.6
dimethylamine → C#CCC(=O)N(C)C.O   32.7 ± 0.6   -6.8 ± 0.6
pyridine → O=C(O)CC1=C[C@H]2C=C[C@@H]1N=C2   32.7 ± 0.9   -15.9 ± 0.8
ethanol → C#CCC(O)(O)OCC   36.2 ± 0.4   -3.1 ± 0.4